Calculated reaction energies (gas phase, no zero-point energy; relative to separate molecules; products apart, ions in contact; from a machine-learned potential, ±0.8 kcal/mol)

reaction, reaction energy (kcal/mol)
C=C(C)C[Si](C)(C)Cl.c1ccoc1>>C[C@@]1(C[Si](C)(C)Cl)C[C@H]2C=C[C@@H]1O2  -11.3
C=C(C)C[Si](C)(C)Cl.c1ccoc1>>C/C(=C\[Si](C)(C)Cl)CC1C=COC1  -4.5
C=C(C)C[Si](C)(C)Cl.c1ccoc1>>CC(C)=C[Si](C)(C)Cl.c1ccoc1  -0.2
C=C(C)C[Si](C)(C)Cl.c1ccoc1>>C=C(C)C[Si@@](C)(Cl)C[C@H]1CC=CO1  -4.2
CC(=O)OC[Si](C)(C)Cl.O=CO>>CC(O)(OC=O)OC[Si](C)(C)Cl  4.5
CC(=O)OC[Si](C)(C)Cl.O=CO>>COC(C)=O.C[Si](C)(Cl)OC=O  -24.7
CC(=O)OC[Si](C)(C)Cl.O=CO>>CC(=O)OCC(O)O[Si](C)(C)Cl  -31.1
C#N.C[Si](C)(Cl)Cc1ccc(F)cc1>>C[Si](C)(Cl)C[C@]12C=C[C@](F)(C=C1)N=C2  22.7
C#N.C[Si](C)(Cl)Cc1ccc(F)cc1>>C[Si](C)(Cl)CC1=C[C@@H]2C=N[C@H]1C=C2F  24.5
C#N.C[Si](C)(Cl)Cc1ccc(F)cc1>>C[Si](C)(Cl)CC1=C[C@@H]2N=C[C@H]1C=C2F  24.2
B.COCC[Si](C)(C)Cl>>BC[Si](C)(Cl)CCOC.[H][H]  -0.9
C[Si](C)(Cl)CCN.O=P(O)(O)O>>C[Si](C)(CCN)O[P+](O)(O)O.[Cl-]  -12.1
C[Si](C)(Cl)CCN.O=P(O)(O)O>>C[Si](C)(Cl)CCOP(=O)(O)O.N  0.2
BO.C[Si](C)(Cl)CC(F)(F)F>>C[Si](C)(CC(F)(F)F)[OH+][BH2-]Cl  -1.1
BO.C[Si](C)(Cl)CC(F)(F)F>>C[Si](C)(Cl)C(BO)C(F)(F)F.[H][H]  -0.3
BO.C[Si](C)(Cl)CC(F)(F)F>>BO[Si](C)(Cl)CC(F)(F)F.C  -23.8
BO.C[Si](C)(Cl)CC(F)(F)F>>C[Si](C)(Cl)CC(F)F.OBF  -42.1